[4+2] cycloaddition, calculated (gas phase, no zero-point energy; relative to separate molecules; from a machine-learned potential)

reaction energy in kcal/mol
C#C/C=C/O.C=P | OC1C=C=CCP1 | -21.8 ± 0.5
C=C(N)C(=C)Cl.S=c1cn[nH]o1 | NC1=C(Cl)CSC2(C=NNO2)C1 | -25.5 ± 0.9
C1=CCC=C1.O/C=C\C1CC1 | O[C@H]1[C@@H](C2CC2)[C@H]2C=C[C@@H]1C2 | -24.2 ± 0.4
C#CC1=CC1.NC/N=C/CS | NCN1C=C=C2C[C@H]2[C@@H]1CS | -16.2 ± 0.8
C=C/C=C/OC.O/C=C/Cl | CO[C@H]1C=CC[C@H](O)[C@H]1Cl | -42.4 ± 0.7
C=CC=C.O/C=C/CCl | O[C@H]1CC=CC[C@@H]1CCl | -43.3 ± 0.6
C/C=C(\F)C=O.NC1=CC=NC1 | C[C@@H]1[C@]2(N)C=CN(C2)[C@@]1(F)C=O | -3.5 ± 0.8
C=C/C=C\OC.CC(=O)/C=C/O | CO/C=C\[C@H]1COC(C)=C[C@@H]1O | -19.6 ± 0.5
C=CC(=C)OC.O=C/C=C/O | COC1=CCOC(/C=C/O)C1 | -18.4 ± 0.5
O/C=C\Cl.c1c[nH]cn1 | O[C@H]1[C@@H](Cl)[C@@H]2N=C[C@H]1N2 | -2.1 ± 0.6
C=COC.O=C/C=C\O | CO[C@H]1COC=C[C@H]1O | -22.1 ± 0.4
O/C=C/CF.c1cc[nH]c1 | O[C@H]1[C@H](CF)[C@H]2C=C[C@@H]1N2 | -3.0 ± 0.7
C#C/C=C\O.C#N | OC1C=C=CC=N1 | 9.2 ± 0.5
C=C(C)/C=C/O.Oc1ccccc1 | CC1=C[C@H](O)[C@@H]2C=CC=C[C@]2(O)C1 | -3.4 ± 0.5
C=CO.c1ccncc1 | OC1CN2C=CC1C=C2 | 16.4 ± 0.6